Calculated reactions (electronic energies, gas phase)

CCC[C@H](Br)[C@H](N)CC
  Br.CCC/C=C(\N)CC   Ea = 51 ± 1 kcal/mol
  C/C=C/C(Br)CCC.N   Ea = 76 ± 1 kcal/mol
  CCC=N.CCCCBr   Ea = 102 ± 1 kcal/mol

O=NC12COC(=C1Cl)C2
  O=N[C@]12CO[C][C@@]1(Cl)C2   Ea = 6 ± 2 kcal/mol
  C=C1OCC(N=O)=C1Cl   Ea = 11 ± 2 kcal/mol

C=NC#C[C@H]1C[C@](F)(Br)O1
  C=CC#CN=C.O=C(F)Br   Ea = 38 ± 1 kcal/mol
  C=NC#CC1C=C(Br)O1.F   Ea = 64 ± 1 kcal/mol
  C=C(F)Br.C=NC#CC=O   Ea = 70 ± 1 kcal/mol
  CN=C=C=C1CC(F)(Br)O1   Ea = 71 ± 1 kcal/mol

CNSC=C=O
  CNC(=O)C=S   Ea = 35 ± 2 kcal/mol
  C=N.O=CC=S   Ea = 53 ± 1 kcal/mol
  CN1[S+]2[CH-]C12O   Ea = 65 ± 1 kcal/mol
  CN1SCC1=O   Ea = 66 ± 1 kcal/mol
  C=C=O.CN=S   Ea = 67 ± 1 kcal/mol
  O=C1CNSC1   Ea = 75 ± 1 kcal/mol